Calculated reactions, lowest barriers found (gas phase, electronic energies; relative to separate molecules; closed-shell steps only; from a machine-learned potential)

{
  "reactant": "CC(C)(F)Br.F/C=C(/F)CCl",
  "reactions_kj_mol": [
    {
      "product": "CC(C)(Br)C(F)(CCl)C(F)F",
      "barrier": 295,
      "reaction_energy": -120,
      "error": 9
    },
    {
      "product": "C[C@@](F)(Br)C[C@H](F)[C@H](F)CCl",
      "barrier": 398,
      "reaction_energy": -119,
      "error": 3,
      "type": "addition"
    }
  ]
}